Isomers by computed energy, kcal/mol (electronic energies, gas phase; best shapes found; machine-learned potential)

COC/C=C/[C@@H]1CC(=O)O[C@@H]1O < COC/C=C/C(C=O)CC(=O)O < COC[C@@H]1C[C@H](C=O)C=C(O)O1 < COCC[C@@H]1OC(O)=C[C@@H]1C=O
0.0, 4.8 ± 0.5, 14.6 ± 0.5, 20.3 ± 0.5

---

C[C@@H]1C[C@H](O)[C@](C)(F)N1 < C[C@@H]1CCO[C@](C)(F)N1 < C/C(F)=N/C(C)CCO
0.0, 0.9 ± 0.6, 11.4 ± 0.6

---

C#C/C=C\C(C=O)COC < COCC1CC=C=CC1=O < COC[C@@H]1[C@@H]2C=C=CO[C@@H]21 < COC[C@@H]1[C@@H]2C=C=C[C@H]1O2 < COC[C@H]1[C@@H]2C=C=C[C@H]1O2
0.0, 0.9 ± 0.4, 37.3 ± 0.4, 46.0 ± 0.4, 48.5 ± 0.4

---

O=NC(O)=C(Cl)Cl < O=NC(=O)C(Cl)Cl < O=N[C@@]1(Cl)O[C@H]1Cl
0.0, 3.1 ± 2.1, 20.0 ± 2.1

---

O=CC/C=N\O < [O-]/[NH+]=C/C=C/O < O=N[C@@H]1C[C@@H]1O < O/N=C1/CC1O
0.0, 15.6 ± 0.5, 31.3 ± 0.4, 33.1 ± 0.4

---

C1=CC2(CN2)OCC1 < NCC#CCCC=O < N[C@@H]1C2=CCCO[C@@H]21 < NCC1=C=CCCO1
0.0, 7.2 ± 0.6, 24.8 ± 0.6, 28.1 ± 0.6

---

O=C(Br)COc1ccccc1 < C=C(Br)OC1C=CC=CC1=O < Br[C@@]12COC3=C[C@@H](C=C[C@@H]31)O2
0.0, 39.9 ± 0.8, 65.5 ± 0.8

---

CCC(C)/C(C=O)=C/N < CCC(C)/C(C=N)=C/O < CC[C@@H](C)[C@H](C=N)C=O < CC[C@@H](C)[C@@H](C=N)C=O
0.0, 4.5 ± 0.6, 10.2 ± 0.6, 10.8 ± 0.6

---

N#CC/C=C\CC=O < OC1CC=CC=C=N1 < O=CC/C=C\C1C=N1
0.0, 29.6 ± 0.6, 42.2 ± 0.6

---

C=NC1=CN=C(C=S)C1N < C=N[C@]1([S-])C=NC2=C[NH2+][C@H]21 < C=N[C@@]12C=NC(=CS1)[C@H]2N
0.0, 47.1 ± 2.1, 65.1 ± 2.1